Calculated relative energies of isomers, kJ/mol (electronic energies, gas phase; best shapes found)

CC/C(CCl)=N/S < C/C=C(\Cl)CNS < CCC(C)(Cl)N=S < CCC1(Cl)CN1S < CCC1(Cl)C[NH+]1[S-] < [CH2-]/[N+](S)=C(\Cl)CC
0, 30 ± 2, 58 ± 9, 83 ± 2, 126 ± 2, 200 ± 2

C=C[C@H](Br)C=C=N[C@@H](C)C=O < C=CC(Br)C=C=NC(=C)CO < C=C[C@H](Br)C=C=N[C@]1(C)CO1 < C[C@@]1(N2[C][C@@H]3[C@@H](Br)[C@@H]3C2)CO1
0, 32 ± 3, 68 ± 3, 142 ± 3